Calculated barriers (gas phase, no zero-point energy; relative to separate molecules; closed-shell steps only; machine-learned potential)

Start: C1=C(N2NO2)C1.O=C=C1CCS1

| product | barrier (kcal/mol) |
|---|---|
| O=C1ONN=C2C[C@H]2[C@]12CCS2 | 9.9 ± 0.9 |
| O=C(C1CCS1)N1ON1C1=CC1 | 43.6 ± 0.8 |

---

Start: CCOC1=NN=CC1(N)Cl

| product | barrier (kcal/mol) |
|---|---|
| CCOC1=NN=CC1=N.Cl | 31.1 ± 0.7 |
| C=C.NC1(Cl)C=NNC1=O | 43.5 ± 0.7 |
| CCOC1(N)N=NC=C1Cl | 52.2 ± 0.7 |
| CCOC1=C(Cl)C(N)N=N1 | 60.9 ± 0.7 |
| CCOC1=NN[C@H]2N[C@@]12Cl | 82.8 ± 0.7 |
| C[C@H]1O[C@]12N=NC[C@@]2(N)Cl | 84.8 ± 0.7 |

---

Start: CP(C)C.OC[SiH3]

| product | barrier (kcal/mol) |
|---|---|
| CP(C)C[SiH2]CO.[H][H] | 72.8 ± 0.5 |

---

Start: C/C(N=C=NN=O)=N\S

| product | barrier (kcal/mol) |
|---|---|
| C/C(=N/C#N)N(S)N=O | 12.2 ± 0.7 |
| C/C(N=C=NN=O)=[NH+]\[S-] | 48.8 ± 0.6 |

---

Start: C=C(NC)C1CC1=S

| product | barrier (kcal/mol) |
|---|---|
| C=C1C=C(NC)CS1 | 24.9 ± 0.6 |
| CNC1=CCC(=S)C1 | 34.1 ± 0.6 |
| CN/C(C)=C/C=C=S | 51.3 ± 0.6 |
| C=C(C=S)C(=C)NC | 58.7 ± 0.6 |
| C/N=C(/C)C1CC1=S | 64.8 ± 0.6 |

---

Start: C=C(C)CO.CC(=O)O

| product | barrier (kcal/mol) |
|---|---|
| CC(=O)OC(C)(C)CO | 34.9 ± 0.4 |
| CC(=O)OCC(C)CO | 39.4 ± 0.4 |
| C=C(CO)CC(C)(O)O | 41.7 ± 0.4 |
| C=C(O)OCC(C)CO | 53.2 ± 0.4 |
| C.C=C(C)COC(=O)O | 82.1 ± 0.4 |
| CC(CO)CCC(=O)O | 83.9 ± 0.4 |